Computed activation energies (gas phase, electronic energies; ±0.6 kcal/mol)

CCC(C)(CO)SC=O

| product | barrier (kcal/mol) | kind |
|---|---|---|
| CC[C@]1(C)CO[C@@H](O)S1 | 44 |  |
| CC/C(C)=C\O.OC=S | 50 |  |
| C/C=C(\C)CO.OC=S | 51 |  |
| C=C(CC)CO.OC=S | 51 |  |
| CC(S)(CO)CCC=O | 79 |  |
| C=O.CCC(C)SC=O | 93 | loss of formaldehyde |